Easiest reactions found, calculated (electronic energies, gas phase; products apart; ±1.5 kJ/mol)

**C=CC(C=O)O/C=C/O**
→ O=C/C=C/CC(O)C=O: activation energy 116 kJ/mol, energy change -115 kJ/mol
→ C=CC(C=O)OCC=O: activation energy 263 kJ/mol, energy change -31 kJ/mol
→ C=C/C(=C\O)O/C=C/O: activation energy 303 kJ/mol, energy change +18 kJ/mol
→ C#COC(C=C)C=O.O: activation energy 346 kJ/mol, energy change +142 kJ/mol